Retro-[4+2] cycloaddition, calculated reaction energy and barrier (electronic energies, gas phase; products apart; closed-shell steps only; machine-learned potential)

(reaction energy, barrier; kcal/mol)
- CC1(Cl)C=NCC(ON)=N1 → C#N.C=C(/N=C(/C)Cl)ON: +31.6 ± 0.7, 63.0 ± 0.7
- NCC1=C(Br)CN=C=N1 → C=NC#N.NCC#CBr: +22.1 ± 0.7, 46.8 ± 0.6
- SCC1CSC=C=N1 → C#C/N=C\CS.C=S: +34.5 ± 0.6, 47.1 ± 0.6
- SCC1CSC=C=N1 → C=CCS.N#CC=S: -2.1 ± 0.6, 20.5 ± 0.6
- CO[C@@H](NO)[C@@H]1CCNC=N1 → C=C.COC(/C=N/C=N)NO: +42.8 ± 0.8, 62.9 ± 0.8
- N=CC(P)C1=CCCNO1 → C=CC(=O)C(P)C=N.C=N: -6.3 ± 0.7, 28.2 ± 0.7
- CC#CN1C=C=CCO1 → C#C/C=N/C#CC.C=O: -38.2 ± 0.6, 3.6 ± 0.7
- C1=NSCNC1 → C=CN=S.C=N: +49.7 ± 2.0, 54.2 ± 2.0
- FC1CP(S)C=C=C1Br → C#C/C(Br)=C\F.C=PS: +31.3 ± 0.6, 45.2 ± 0.7
- OCC1(O)NC=C(F)CO1 → C=C(F)C=N.O=C(O)CO: +4.3 ± 0.7, 42.4 ± 0.7
- C1=C[C@@H]2N[C@H]1CO2 → C=O.c1cc[nH]c1: -7.9 ± 0.5, 16.4 ± 0.5
- NN1COCC=C1CO → C=C/C(CO)=N/N.C=O: +19.6 ± 0.7, 39.6 ± 0.6